Isomers by computed energy, eV (gas phase, electronic energies; best shapes found; ±0.02 eV)

isomer,energy
C/C(N)=N\[C@H]1NCC[C@@H]1Cl,0.00
CC(=N)N[C@H]1NCC[C@@H]1Cl,0.01
C[C@@H](N)/N=C/[C@@H](Cl)CC=N,0.85

isomer,energy
CCN(C=O)CCS,0.00
CCN(C=S)CCO,0.42
CCN1CCOC1S,0.81
C=CN(CC)C(O)S,1.07
CC[NH+]1CCOC1[S-],1.46